Calculated reactions, lowest barriers found (gas phase, no zero-point energy; reactants and products apart; closed-shell steps only; machine-learned potential)

Reactions of C=C1NCC(C)NS1

| product | barrier (kcal/mol) | reaction energy (kcal/mol) | kind |
|---|---|---|---|
| C=C=NCC(C)[NH2+][S-] | 46.0 ± 0.6 | +31.3 ± 0.6 |  |
| CC1=NCC(C)NS1 | 57.0 ± 0.6 | -10.7 ± 0.6 | [1,3] hydrogen shift |
| CC(=N)CNC(C)=S | 57.3 ± 0.6 | -22.1 ± 0.6 |  |
| C=C(NC)S/N=C\C | 109.5 ± 0.6 | +9.4 ± 0.6 |  |

Reactions of OCC1(CS)CCCS1

| product | barrier (kcal/mol) | reaction energy (kcal/mol) | kind |
|---|---|---|---|
| OCC1(S)CCCSC1 | 59.9 ± 0.6 | -0.7 ± 0.6 |  |
| OC/C(=C/CCS)CS | 74.5 ± 0.7 | +20.4 ± 0.6 |  |
| OC/C(=C\CCS)CS | 75.5 ± 0.6 | +22.0 ± 0.6 |  |
| C=S.OCC1CCCS1 | 79.7 ± 0.6 | +27.6 ± 0.6 |  |
| C=CCC(S)(CO)CS | 82.2 ± 2.1 | +20.7 ± 0.6 |  |
| C=O.SCC1CCCS1 | 92.0 ± 0.6 | +21.0 ± 0.6 | loss of formaldehyde |

Reactions of CNC(C)OC#CON

| product | barrier (kcal/mol) | reaction energy (kcal/mol) | kind |
|---|---|---|---|
| C/C=N/C.NOC=C=O | 13.9 ± 0.6 | -15.9 ± 0.6 |  |
| C/C=N\C.NOC=C=O | 15.5 ± 0.6 | -12.4 ± 0.6 |  |
| CNC(C)C(=C=O)ON | 27.2 ± 0.7 | -35.5 ± 0.6 | [1,3] shift of a group |

Reactions of C=C(F)OC#N.CPC(N)N=O

| product | barrier (kcal/mol) | reaction energy (kcal/mol) | kind |
|---|---|---|---|
| C=C(F)OC(=N)O/N=C(/N)PC | 28.4 ± 0.9 | -49.4 ± 0.8 | addition |
| CP/C(N)=N\OC(C)(F)OC#N | 29.1 ± 0.8 | -56.1 ± 0.8 | addition |
| CP[C@@H](N=O)N[C@](C)(F)OC#N | 50.8 ± 0.8 | -33.7 ± 0.9 | addition |

Reactions of CC1(C)CSC(S)N1

| product | barrier (kcal/mol) | reaction energy (kcal/mol) | kind |
|---|---|---|---|
| CC1(C)CSC([S-])[NH2+]1 | 31.8 ± 0.6 | +19.5 ± 0.6 | [1,3] hydrogen shift |
| CC1(C)CSC=N1.S | 32.2 ± 0.6 | +7.7 ± 0.6 | loss of hydrogen sulfide |
| CC(C)(CS)NC=S | 36.0 ± 0.6 | +0.7 ± 0.6 |  |
| CC(C)(CS)/N=C/S | 47.0 ± 0.6 | +11.1 ± 0.6 |  |
| C=C(C)CSC(N)S | 75.5 ± 0.6 | +17.7 ± 0.6 |  |
| CC1(C)[CH-]SC(S)[NH2+]1 | 77.5 ± 0.6 | +70.2 ± 0.6 | hydrogen shift |

Reactions of C[C@@H]1C(=N)[C@H]1[C@](C)(N)O

| product | barrier (kcal/mol) | reaction energy (kcal/mol) | kind |
|---|---|---|---|
| CC(=O)[C@@H]1C(=N)[C@H]1C.N | 41.9 ± 0.6 | +7.5 ± 0.6 | loss of ammonia |
| CC(=N)[C@@H]1C(=N)[C@H]1C.O | 54.6 ± 0.6 | +12.6 ± 0.6 | loss of water |
| C=C/C(N)=C\C(C)(N)O | 56.7 ± 2.1 | -14.1 ± 0.6 |  |
| C/C(N)=C1/C(=N)C1C.O | 60.9 ± 0.6 | +19.9 ± 0.6 | loss of water |

Reactions of C=CNCC1NN1C

| product | barrier (kcal/mol) | reaction energy (kcal/mol) | kind |
|---|---|---|---|
| C=CNC/C=[NH+]/[N-]C | 47.9 ± 0.6 | +13.0 ± 0.6 | ring opening |
| C=CNC/C(N)=N\C | 52.9 ± 2.1 | -36.8 ± 0.6 |  |
| C=CNCC(N)N=C | 60.6 ± 2.1 | -27.1 ± 0.6 |  |
| C/C=N/CC1NN1C | 74.7 ± 0.6 | -2.6 ± 0.6 | [1,3] hydrogen shift |

Reactions of C[C@@H](O)C(C)(O)[C@@H](C)O

| product | barrier (kcal/mol) | reaction energy (kcal/mol) | kind |
|---|---|---|---|
| C=C[C@@](C)(O)[C@@H](C)O.O | 70.5 ± 0.4 | +18.8 ± 0.4 | loss of water |
| C/C(O)=C(/C)C(C)O.O | 83.2 ± 0.4 | +15.5 ± 0.4 | loss of water |
| C.C[C@@H](O)[C@@](C)(O)C=O | 90.9 ± 0.4 | +12.5 ± 0.4 | loss of methane |
| CC(=O)[C@@](C)(O)[C@@H](C)O.[H][H] | 91.8 ± 0.5 | +19.8 ± 0.4 | loss of hydrogen |
| CC=O.C[C@H](O)[C@@H](C)O | 96.5 ± 0.4 | +17.9 ± 0.4 | loss of acetaldehyde |
| CC(=O)C(C)O.CCO | 100.7 ± 0.4 | +14.8 ± 0.4 | loss of ethanol |

Reactions of C=C=CC(CC)CCN

| product | barrier (kcal/mol) | reaction energy (kcal/mol) | kind |
|---|---|---|---|
| C=[C-][C@@H]1[NH2+]CC[C@H]1CC | 47.5 ± 0.6 | +41.8 ± 0.6 | ring closure (ring of 5) |
| C=C[C@@H]1[C@@H](CC)[C@H]1CN | 60.2 ± 2.1 | -6.0 ± 0.6 |  |
| C=C=CC(C=C)CC.N | 73.2 ± 0.6 | +14.8 ± 0.6 | loss of ammonia |

Reactions of C/C(F)=C/C(C)(C)C(O)(F)Br

| product | barrier (kcal/mol) | reaction energy (kcal/mol) | kind |
|---|---|---|---|
| Br.C/C(F)=C/C(C)(C)C(=O)F | 27.7 ± 0.8 | +1.2 ± 0.8 | loss of hydrogen bromide |
| C/C(F)=C/C(C)(C)C(=O)Br.F | 42.2 ± 0.8 | +0.6 ± 0.8 | loss of hydrogen fluoride |
| CC(C)=CC(C)F.O=C(F)Br | 52.2 ± 0.8 | +10.9 ± 0.8 |  |
| C/C(F)=C/C(C)C.O=C(F)Br | 87.0 ± 0.8 | +12.7 ± 0.8 |  |

Reactions of C[C@@H](CN)C[C@]1(O)NS1

| product | barrier (kcal/mol) | reaction energy (kcal/mol) | kind |
|---|---|---|---|
| CC(CN)C/C(O)=[NH+]/[S-] | 16.7 ± 0.6 | -19.7 ± 0.6 | ring opening |
| CC(CN)CC(=O)[NH2+][S-] | 39.5 ± 0.7 | -6.8 ± 0.6 |  |
| CC(CN)CC1=NS1.O | 61.3 ± 0.6 | +16.7 ± 0.6 | loss of water |
| CC(CN)CC(=N)SO | 76.5 ± 2.1 | -10.3 ± 0.6 |  |

Reactions of FC1=CNO1.NCOC=C=O

| product | barrier (kcal/mol) | reaction energy (kcal/mol) | kind |
|---|---|---|---|
| NCOC#COC1(F)CNO1 | 42.5 ± 0.8 | -5.2 ± 0.8 | addition |
| NCOC#CO[C@@H]1NO[C@H]1F | 48.9 ± 0.8 | +1.5 ± 0.8 | addition |